[R]C#C with methanethiol (addition): computed barriers for 5 substituents R (electronic energies, gas phase; relative to separate molecules; lowest routes found; from a machine-learned potential)

R = allyl: C#CCC=C.CS → C=CC/C=C/SC

barrier, reaction energy (eV)
- H  1.93 ± 0.01  -1.71 ± 0.01
- oxiranyl  2.20 ± 0.02  -1.71 ± 0.02
- chloromethyl  2.24 ± 0.02  -1.69 ± 0.02
- allyl  2.31 ± 0.02  -1.60 ± 0.02
- tert-butyl  2.37 ± 0.03  -1.53 ± 0.02